Lowest calculated barriers found (gas phase, electronic energies; relative to separate molecules; ±0.6 kcal/mol)

{
 "reactant": "O/C=C/CCl.O=CO",
 "reactions_kcal_mol": [
  {
   "product": "O=CC(CCl)C(O)O",
   "barrier": 24.6,
   "reaction_energy": -8.3,
   "type": "addition"
  },
  {
   "product": "O=COC(O)CCCl",
   "barrier": 30.6,
   "reaction_energy": -20.8,
   "type": "addition"
  },
  {
   "product": "OC(O)O/C=C/CCl",
   "barrier": 35.7,
   "reaction_energy": 0.7,
   "type": "addition"
  },
  {
   "product": "O=COC(CO)CCl",
   "barrier": 43.9,
   "reaction_energy": -11.8,
   "type": "addition"
  },
  {
   "product": "O=CC(CCl)OCO",
   "barrier": 62.6,
   "reaction_energy": 5.2,
   "type": "addition"
  }
 ]
}